Retro-[2+2] cycloaddition, calculated reaction energy (gas phase, no zero-point energy; products apart; closed-shell steps only)

reaction energy in kcal/mol
CC(C)CN1SNC1(C)N>>CC(=N)N.CC(C)CN=S  8.2 ± 0.7
COC1=NN(Cl)O1>>COC#N.O=NCl  -15.7 ± 0.5
C#CC1(O)CCO1>>C#CC(=O)O.C=C  -6.1 ± 0.3
CCCC1(O)COC1>>C=C(O)CCC.C=O  5.2 ± 0.3
CO[C@H]1OC[C@@H]1[C@H](C)O>>C=O.CO/C=C/C(C)O  15.2 ± 0.4
C=C1N[SiH](N)C1=O>>C=C=N.N[SiH]=C=O  64.8 ± 0.5
C[C@H](O)[C@H]1CCN1>>C=C.CC(O)C=N  13.8 ± 0.5
C/C=N\C1(O)N=C(C)S1>>C/C=N\C(O)=S.CC#N  -8.0 ± 0.6
C[C@]1(CS)CC[C@@H]1N>>C/C(=C\N)CS.C=C  20.2 ± 0.6
NN1CSC1>>C=NN.C=S  14.2 ± 0.4
C[C@H](O)[C@H]1CCN1>>C=CC(C)O.C=N  19.1 ± 0.5
NC[C@H]1C[C@H](CCl)O1>>C=CCN.O=CCCl  12.4 ± 0.6